Calculated reaction energies (gas phase, electronic energies; relative to separate molecules; products apart, ions in contact; machine-learned potential)

BrC1=CCS1.CN1CC=NC1
→ CN1CN[C@@H]([C@@]2(Br)C=CS2)C1: energy change -18.8 ± 0.8 kcal/mol
→ CN1CNC([S+]2[CH-]C=C2Br)C1: energy change 35.3 ± 0.8 kcal/mol
→ CN1CC2SCC=C(Br)N2C1: energy change -38.0 ± 0.8 kcal/mol

* * *

O=C(OCCl)OCCCl
→ C=CCl.O=C(O)OCCl: energy change 15.7 ± 0.6 kcal/mol
→ C=O.O=C(Cl)OCCCl: energy change 24.5 ± 0.6 kcal/mol
→ C=COC(=O)OCCl.Cl: energy change 20.0 ± 0.6 kcal/mol
→ O=CCCl.O[C]OCCl: energy change 69.2 ± 0.6 kcal/mol
→ C=O.O=C=[O+]CCCl.[Cl-]: energy change 104.9 ± 2.1 kcal/mol